Substituent effects on [R][SiH2]Cl with 1,3-butadiene (addition), calculated (gas phase, electronic energies; relative to separate molecules; lowest routes found; machine-learned potential, ±0.7 kcal/mol)

R = trifluoromethyl: C=CC=C.FC(F)(F)[SiH2]Cl → C=CCC[SiH](Cl)C(F)(F)F

| R | barrier (kcal/mol) | reaction energy (kcal/mol) |
|---|---|---|
| amino | 43.1 | -29.4 |
| 2-thienyl | 44.9 | -30.5 |
| trifluoromethoxy | 45.4 | -32.5 |
| 2-furyl | 45.7 | -30.5 |
| cyclopropyl | 46.7 | -29.5 |
| trifluoromethyl | 47.6 | -30.9 |
| mercapto | 50.0 | -30.0 |